Computed barriers for different R in [R]CC(=O)C=C with vinyl alcohol (addition) (gas phase, electronic energies; relative to separate molecules; closed-shell steps only; lowest routes found; from a machine-learned potential)

R = propynyl: C=CC(=O)CC#CC.C=CO → C=COC(C)C(=O)CC#CC

R,barrier / kJ/mol,reaction energy / kJ/mol
chloromethyl,221 ± 3,-67 ± 3
propynyl,226 ± 2,-70 ± 2
cyanomethyl,230 ± 3,-71 ± 3
ethynyl,224 ± 2,-67 ± 2
formyl,224 ± 2,-70 ± 2
2-thienyl,219 ± 4,-69 ± 4